Calculated start, saddle point and product (gas phase, electronic energies; ±2 kcal/mol)

CC#CC=[N+]=[N-] → CC1=C=CN=N1 (ring closure (ring of 5))

Start (Å)
C 1.41 0.13 -1.30
N 1.88 -1.03 -1.66
N 2.29 -2.05 -1.98
C 0.37 0.19 -0.34
C -0.51 0.26 0.48
C -1.58 0.34 1.47
H 1.85 0.98 -1.77
H -1.27 0.92 2.33
H -2.47 0.80 1.05
H -1.84 -0.66 1.81

Saddle point (Å), 59.2 kcal/mol above the start
C 1.33 1.06 -1.28
N 1.61 -0.22 -1.45
N 0.87 -0.92 -0.72
C 0.29 1.05 -0.32
C -0.31 0.13 0.29
C -1.20 -0.62 1.17
H 1.81 1.88 -1.79
H -1.05 -0.34 2.21
H -2.24 -0.46 0.90
H -0.97 -1.68 1.06

Product (Å), 42.7 kcal/mol from the start
C 1.29 1.12 -1.25
N 1.59 -0.16 -1.45
N 0.71 -0.84 -0.58
C 0.28 1.05 -0.31
C -0.16 -0.13 0.18
C -1.15 -0.67 1.13
H 1.75 1.96 -1.74
H -0.97 -0.28 2.13
H -2.16 -0.41 0.83
H -1.06 -1.76 1.15

Changing bonds at start, saddle and product (Å; atoms numbered as listed): N3–C5 4.38, 1.87, 1.35